[R]C1=CC(=O)OC1=O with hydroxylamine (addition): calculated barriers against R (electronic energies, gas phase; relative to separate molecules; closed-shell steps only; lowest routes found; machine-learned potential, ±4 kJ/mol)

R = trifluoromethyl: NO.O=C1C=C(C(F)(F)F)C(=O)O1 → NOC1(C(F)(F)F)CC(=O)OC1=O

barrier, reaction energy (kJ/mol)
R = phenoxy, 188, -61
R = trifluoromethyl, 192, -73
R = H, 192, -53
R = propargyl, 206, -59
R = 4-chlorophenyl, 218, -39
R = carboxy, 223, -57